Lowest calculated barriers found (gas phase, no zero-point energy; relative to separate molecules; ±3 kJ/mol)

C=CC(=C)OC.COC(=O)C1=CCC1
- COC(=O)[C@@]12CC[C@@H]1CC=C(OC)C2: energy change -188 kJ/mol; activation energy 77 kJ/mol  ([4+2] cycloaddition)

C#C/C(C)=C/N.CC1C=CPC1
- C#C[C@@](C)(C=N)[C@@H]1C[C@@H](C)CP1: energy change -79 kJ/mol; activation energy 165 kJ/mol  (addition)